Calculated barriers (gas phase, electronic energies; machine-learned potential, ±0.7 kcal/mol)

From C=C(NC)O[C@@]1(S)C[C@@H]1C

| product | barrier (kcal/mol) | kind |
|---|---|---|
| C/[NH+]=C(\C)O[C@@]1([S-])C[C@@H]1C | 18.6 | [1,5] hydrogen shift |
| C=C(O)NC.CC1CC1=S | 49.3 |  |
| CC1=C(S)C1.CNC(C)=O | 51.3 |  |
| C/C=C(\S)CCC(=O)NC | 52.8 |  |
| C=C(NC)OC(=S)C(C)C | 57.8 |  |
| C=C(NC)OC(=S)CCC | 58.6 |  |